Lowest calculated barriers found (electronic energies, gas phase; products apart; closed-shell steps only; from a machine-learned potential)

reactant: CC1(C)C(=O)C1CCl
product: CC(C)=CCCl.[C-]#[O+]
barrier: 126 ± 2 kJ/mol
reaction energy: -77 ± 2 kJ/mol

reactant: CC1(C)C(=O)C1CCl
product: CC(C)=C(O)/C=C/Cl
barrier: 162 ± 2 kJ/mol
reaction energy: -59 ± 2 kJ/mol

reactant: CC1(C)C(=O)C1CCl
product: C=C(C)/C(O)=C\CCl
barrier: 180 ± 2 kJ/mol
reaction energy: -50 ± 2 kJ/mol

reactant: CC1(C)C(=O)C1CCl
product: C=C(C)C(=O)CCCl
barrier: 190 ± 2 kJ/mol
reaction energy: -101 ± 2 kJ/mol

---

reactant: CC(=O)C(C)N1CC1
product: C=C(O)C(C)N1CC1
barrier: 290 ± 2 kJ/mol
reaction energy: 38 ± 2 kJ/mol

reactant: CC(=O)C(C)N1CC1
product: C/C(O)=C(/C)N1CC1
barrier: 296 ± 2 kJ/mol
reaction energy: 52 ± 2 kJ/mol

reactant: CC(=O)C(C)N1CC1
product: C/C=[N+]1/[CH-]C1.CC=O
barrier: 355 ± 2 kJ/mol
reaction energy: 299 ± 2 kJ/mol

---

reactant: C=CC(C)=C=C(C)C=C
product: C=C/C(C)=C1/CC=C1C
barrier: 160 ± 2 kJ/mol
reaction energy: -23 ± 2 kJ/mol

reactant: C=CC(C)=C=C(C)C=C
product: C=CC/C=C(/C)C#CC
barrier: 263 ± 8 kJ/mol
reaction energy: 12 ± 2 kJ/mol

reactant: C=CC(C)=C=C(C)C=C
product: C#C.C=CC(C)C#CC
barrier: 336 ± 2 kJ/mol
reaction energy: 198 ± 2 kJ/mol

reactant: C=CC(C)=C=C(C)C=C
product: C=CC#C/C(C)=C\CC
barrier: 344 ± 2 kJ/mol
reaction energy: 5 ± 2 kJ/mol

---

reactant: C=C/C=C1/CC1CO
product: C=C1C=CCC1CO
barrier: 168 ± 8 kJ/mol
reaction energy: -150 ± 1 kJ/mol